Computed activation energies (gas phase, electronic energies; closed-shell steps only)

CC(=N)C1(C)CCOCC1=O

| product | barrier (kcal/mol) | kind |
|---|---|---|
| C=C(N)C1(C)CCOCC1=O | 69.1 ± 0.8 | [1,3] hydrogen shift |
| CC(=N)C1(C)CCOC=C1O | 72.5 ± 0.8 | [1,3] hydrogen shift |
| C=CC(C)(C(C)=N)C(=O)CO | 78.8 ± 0.8 |  |
| C=C(CCOCC=O)C(C)=N | 83.5 ± 0.8 |  |
| CC#N.CC1CCOCC1=O | 92.0 ± 1.0 |  |
| C.CC1(C#N)CCOCC1=O | 94.0 ± 2.1 | loss of methane |

* * *

C=C(C)CCC(Cl)COC

| product | barrier (kcal/mol) | kind |
|---|---|---|
| C=C(C)C/C=C\COC.Cl | 58.6 ± 0.7 | loss of hydrogen chloride |
| C=C(C)CC/C=C/OC.Cl | 60.8 ± 0.7 | loss of hydrogen chloride |
| C=C(C)CCC(=C)Cl.CO | 74.6 ± 0.7 | loss of methanol |
| C=C(C)CCC(C)Cl.C=O | 90.8 ± 2.1 | loss of formaldehyde |
| C.C=C(C)CCC(Cl)C=O | 91.8 ± 2.1 | loss of methane |
| COCC1(Cl)CCC1(C)C | 93.4 ± 0.7 |  |
| COC[C@]1(Cl)CC[C@H](C)C1 | 104.1 ± 0.8 |  |

* * *

CCC(Cl)S(C)(=O)=O

| product | barrier (kcal/mol) | kind |
|---|---|---|
| C/C=C/S(C)(=O)=O.Cl | 62.7 ± 0.6 | loss of hydrogen chloride |
| C=S(=O)(O)C(Cl)CC | 63.6 ± 0.6 | [1,3] hydrogen shift |
| CCC(Cl)=S(C)(=O)O | 63.7 ± 0.6 | [1,3] hydrogen shift |
| C/C=C\S(C)(=O)=O.Cl | 64.8 ± 0.6 | loss of hydrogen chloride |
| CCC(C)S(=O)(=O)Cl | 81.3 ± 0.6 |  |
| CC(Cl)CS(C)(=O)=O | 84.5 ± 0.6 |  |
| CS1(=O)(O)CCC1Cl | 84.8 ± 0.6 |  |
| C=C.CS(=O)(O)=CCl | 88.2 ± 0.6 | loss of ethylene |

* * *

C=CC(C)(C)C/C=C/C

| product | barrier (kcal/mol) | kind |
|---|---|---|
| C=CC(C)CC=C(C)C | 45.3 ± 0.4 | [3,3] sigmatropic shift |
| C=CC(=C)C.C=CCC | 58.0 ± 0.4 |  |
| C=C1C(C)CCC1(C)C | 106.5 ± 0.4 |  |

* * *

C#CC([O-])CC(=C)OC(F)(F)F

| product | barrier (kcal/mol) | kind |
|---|---|---|
| C#CC(O)CC(=[CH-])OC(F)(F)F | 11.2 ± 0.8 | [1,5] hydrogen shift |
| C=C(CC=O)OC(F)(F)F.[C-]#C | 18.0 ± 0.8 | dissociation |
| C#CC(O)[CH-]C(=C)OC(F)(F)F | 31.3 ± 0.8 | [1,3] hydrogen shift |
| C=C(CC1[C-]=CO1)OC(F)(F)F | 47.9 ± 0.8 | ring closure (ring of 4) |
| C#CC(CC(=C)[O-])OC(F)(F)F | 55.5 ± 0.8 | [1,5] shift of a group |

* * *

CC1SC2=C1OC2

| product | barrier (kcal/mol) | kind |
|---|---|---|
| C=C1SC(C)C1=O | 15.7 ± 0.5 | ring opening |
| C/C=C1\OCC1=S | 18.9 ± 2.1 | ring opening |

* * *

CNC#CO

| product | barrier (kcal/mol) | kind |
|---|---|---|
| C=[NH+]/[C-]=C/O | 48.6 ± 0.4 | [1,4] hydrogen shift |
| C[NH+]=C=C[O-] | 53.5 ± 0.4 | [1,2] hydrogen shift |
| C/N=C\[C]O | 68.8 ± 0.3 | [1,2] hydrogen shift |

* * *

C=C1C=C(C[C@H](C)S)[C@@H]1CCl

| product | barrier (kcal/mol) | kind |
|---|---|---|
| C=C=C/C(=C\CCl)CC(C)S | 46.1 ± 0.8 | ring opening |
| CC1=C[C@@]2(C[C@]2(C)S)[C@@H]1CCl | 81.6 ± 0.8 |  |
| C[C@H](S)CC1=C(CCl)[C@@H]2C[C@H]12 | 81.7 ± 2.1 |  |
| C#C/C=C(\CCCl)CC(C)S | 107.4 ± 0.8 |  |